Calculated reaction energies (gas phase, electronic energies; products apart; closed-shell steps only; machine-learned potential, ±0.5 kcal/mol)

reaction, reaction energy (kcal/mol)
C/N=C(\C#N)C=O >> CN[C]C#N.[C-]#[O+]  +28.5
C/N=C(\C#N)C=O >> C=NC(=C=N)C=O  +21.0
C/N=C(\C#N)C=O >> C=NC1(C=O)C=N1  +37.9
C/N=C(\C#N)C=O >> C=N/C(C#N)=C/O  +0.5
COCC/C=C1\C=CC=[S+]1 >> C=[O+]CCCc1cccs1  +15.1